Computed reactant, transition state and product (gas phase, no zero-point energy; machine-learned potential, ±0.6 kcal/mol)

COC1=C(CF)CC1 → C=C(CF)C(=C)OC (ring opening)

17
reactant, positions in Å
C 1.523 -0.037 2.197
O 1.344 -0.532 0.878
C 0.237 -0.090 0.260
C -0.192 -0.199 -1.008
C 0.343 -0.827 -2.230
F -0.502 -1.854 -2.662
C -1.469 0.564 -0.713
C -0.957 0.686 0.760
H 2.427 -0.501 2.577
H 1.646 1.046 2.193
H 0.681 -0.306 2.834
H 0.410 -0.117 -3.055
H 1.324 -1.262 -2.045
H -1.578 1.520 -1.223
H -2.389 -0.010 -0.813
H -1.574 0.176 1.498
H -0.762 1.705 1.091

17
transition state, 35.9 kcal/mol above the reactant
C 1.373 -0.471 2.228
O 0.988 -0.850 0.914
C 0.054 -0.074 0.324
C -0.288 -0.105 -1.005
C 0.541 -0.447 -2.181
F 0.007 -1.529 -2.884
C -1.608 0.433 -1.012
C -0.820 0.863 0.953
H 2.290 -1.006 2.446
H 1.546 0.605 2.283
H 0.612 -0.750 2.955
H 0.582 0.387 -2.885
H 1.549 -0.720 -1.877
H -1.941 1.109 -1.798
H -2.399 -0.094 -0.503
H -1.178 0.727 1.972
H -0.795 1.884 0.611

17
product, -7.9 kcal/mol relative to the reactant
C 1.468 -0.356 2.063
O 0.949 -0.572 0.764
C -0.135 0.175 0.416
C -0.533 -0.110 -0.977
C 0.599 -0.401 -1.918
F 0.138 -0.545 -3.214
C -1.807 -0.114 -1.373
C -0.744 1.071 1.203
H 2.329 -1.007 2.157
H 1.772 0.684 2.189
H 0.728 -0.610 2.823
H 1.324 0.414 -1.908
H 1.107 -1.321 -1.637
H -2.060 -0.295 -2.406
H -2.604 0.058 -0.666
H -0.450 1.250 2.224
H -1.565 1.642 0.800

Bond lengths, start to saddle to product (Å; atoms in order): C7-C8 1.56, 2.16, 3.03


C=C=C(C)ONCl → CC#CC.O=NCl

13
reactant, positions in Å
C -1.911 0.748 0.332
C -0.690 0.277 0.293
C 0.545 -0.147 0.192
C 1.690 0.233 1.066
O 0.955 -1.059 -0.779
N -0.001 -1.401 -1.734
Cl -0.194 -0.052 -2.874
H -2.180 1.638 -0.222
H -2.685 0.269 0.918
H 2.451 0.742 0.476
H 2.138 -0.656 1.506
H 1.350 0.892 1.859
H -0.899 -1.361 -1.241

13
transition state, 28.3 kcal/mol above the reactant
C -1.890 0.244 -0.032
C -0.703 0.453 0.601
C 0.521 0.221 0.665
C 1.890 0.336 1.156
O 0.663 -1.102 -0.740
N -0.288 -1.189 -1.507
Cl -0.228 0.224 -2.883
H -2.232 0.968 -0.761
H -2.647 -0.373 0.439
H 2.519 0.811 0.406
H 2.295 -0.652 1.371
H 1.909 0.930 2.067
H -1.240 -0.750 -0.990

13
product, -10.9 kcal/mol relative to the reactant
C -2.082 0.302 -0.088
C -0.721 0.337 0.438
C 0.409 0.364 0.858
C 1.788 0.395 1.338
O 1.503 -1.704 -1.533
N 0.408 -1.493 -1.735
Cl 0.119 -0.171 -3.191
H -2.348 1.260 -0.531
H -2.796 0.078 0.702
H 2.440 0.866 0.603
H 2.156 -0.612 1.525
H 1.864 0.959 2.266
H -2.174 -0.460 -0.861

Bond lengths, start to saddle to product (Å; atoms in order): C3-O5 1.40, 1.93, 3.34; N6-H13 1.03, 1.17, 2.91; C1-H13 2.82, 1.53, 1.09


C#CCC(=O)CC(=O)CC#N → C#CCC(=O)C/C(O)=C\C#N

18
reactant, positions in Å
O 1.391 0.384 -0.096
C 0.507 -0.327 0.314
C -0.529 0.196 1.294
C -0.650 1.701 1.231
O -0.562 2.403 2.204
C 0.336 -1.778 -0.095
C 1.463 -2.322 -0.834
C 2.402 -2.770 -1.439
C -0.887 2.337 -0.142
C -1.524 1.424 -1.085
N -2.018 0.637 -1.772
H -0.233 -0.084 2.305
H -1.501 -0.259 1.087
H 0.137 -2.369 0.803
H -0.578 -1.818 -0.697
H 3.230 -3.161 -1.975
H 0.090 2.621 -0.534
H -1.484 3.235 -0.008

18
transition state, 46.5 kcal/mol above the reactant
O 1.283 0.433 -0.002
C 0.294 -0.274 0.355
C -0.717 0.281 1.267
C -0.778 1.835 1.113
O -0.306 2.506 2.044
C 0.220 -1.660 -0.163
C 1.407 -2.131 -0.857
C 2.386 -2.523 -1.435
C -1.257 2.262 -0.129
C -1.559 1.270 -1.074
N -1.706 0.332 -1.756
H -0.351 0.090 2.280
H -1.664 -0.237 1.124
H -0.064 -2.314 0.663
H -0.645 -1.620 -0.842
H 3.245 -2.870 -1.954
H 1.146 1.363 0.296
H -1.343 3.309 -0.367

18
product, 2.5 kcal/mol relative to the reactant
O 1.712 0.361 0.583
C 0.730 -0.300 0.324
C -0.656 0.157 0.737
C -0.876 1.626 0.512
O 0.084 2.462 0.930
C 0.793 -1.626 -0.401
C 2.142 -2.103 -0.657
C 3.261 -2.494 -0.863
C -1.996 2.128 -0.041
C -3.051 1.279 -0.467
N -3.901 0.571 -0.817
H -0.731 -0.043 1.811
H -1.430 -0.423 0.239
H 0.223 -2.354 0.181
H 0.240 -1.499 -1.336
H 4.250 -2.833 -1.048
H 0.903 1.948 1.037
H -2.105 3.194 -0.161

Bond lengths, start to saddle to product (Å; atoms in order): C9-H17 1.09, 2.60, 3.10; O5-H17 2.82, 2.54, 0.97